Computed reactions, easiest found (electronic energies, gas phase; products apart; closed-shell steps only; ±0.5 kcal/mol)

reactant: N=C(CO)OCc1ccc(C(F)(F)F)cc1
product: N#CCO.OCc1ccc(C(F)(F)F)cc1
reaction energy: 14 kcal/mol
barrier: 66 kcal/mol


reactant: OC(O)S
product: O=CO.S
reaction energy: -4 kcal/mol
barrier: 36 kcal/mol

reactant: OC(O)S
product: O.OC=S
reaction energy: 4 kcal/mol
barrier: 37 kcal/mol

reactant: OC(O)S
product: O.O=CS
reaction energy: 3 kcal/mol
barrier: 44 kcal/mol

reactant: OC(O)S
product: OC(O)=S.[H][H]
reaction energy: 11 kcal/mol
barrier: 76 kcal/mol

reactant: OC(O)S
product: O=C(O)S.[H][H]
reaction energy: 6 kcal/mol
barrier: 82 kcal/mol